Computed reactions, easiest found (gas phase, no zero-point energy; products apart; from a machine-learned potential)

product, barrier, reaction energy (kcal/mol)

From CC(=N)SC(C)CCN
C=CCCN.CC(N)=S	49.3 ± 0.6	15.9 ± 0.6
C=CC(C)SC(C)=N.N	69.3 ± 0.7	14.9 ± 0.6  (loss of ammonia)
C=CCCN.CC(=N)S	71.7 ± 0.6	26.0 ± 0.6
C=C=N.CC(S)CCN	77.0 ± 0.6	37.1 ± 0.6
C.CC(CCN)SC#N	102.1 ± 0.6	11.0 ± 0.6  (loss of methane)

---

From C=CC=[N+]=[N-]
C1=CN=NC1	23.5 ± 0.4	-12.0 ± 0.4  (ring closure (ring of 5))
C1=CC1.N#N	32.4 ± 0.3	-9.4 ± 0.4  (loss of nitrogen)
C=CC1N=N1	40.5 ± 2.0	10.6 ± 0.4  (ring closure (ring of 3))
C=C=CN=N	59.2 ± 0.4	21.2 ± 0.4  ([1,4] hydrogen shift)

---

From C=COC#CCSCO
C=C=COC=C.OC=S	38.5 ± 0.6	1.5 ± 0.7
C=C=C(O)OC=C.C=S	53.3 ± 0.6	16.4 ± 0.6
C=COC#CCS.C=O	54.2 ± 0.6	21.6 ± 0.6  (loss of formaldehyde)
C=COC1=CCSCO1	70.5 ± 2.1	-38.6 ± 0.6